Computed reactions, easiest found (electronic energies, gas phase; products apart; machine-learned potential, ±0.6 kcal/mol)

reaction, barrier, reaction energy (kcal/mol)
C=C=C(Cl)[C@H]1C[C@@]1(C)N -> C=C/C(Cl)=C\CC(C)=N | 22.5 | -27.9
C=C=C(Cl)[C@H]1C[C@@]1(C)N -> C=C/C(Cl)=C/CC(C)=N | 40.8 | -29.7
C=C=C(Cl)[C@H]1C[C@@]1(C)N -> C=C1[C@@H](Cl)[C@@H]1CC(C)=N | 60.4 | -5.9
C=C=C(Cl)[C@H]1C[C@@]1(C)N -> C#C/C(Cl)=C/C(C)(C)N | 76.1 | -3.3
C=C=C(Cl)[C@H]1C[C@@]1(C)N -> CC#CCl.CC1(N)C=C1 | 78.0 | 55.1